Calculated relative energies of isomers, kcal/mol (electronic energies, gas phase; best shapes found; from a machine-learned potential)

| isomer | energy |
|---|---|
| NCC[SiH](N)C=O | 0.0 |
| N[C@H]1CN[C@H](O)[SiH2]1 | 29.1 ± 0.5 |
| N=CC(N)[SiH2]CO | 33.1 ± 0.5 |
| NCC(N)[SiH2]C=O | 34.8 ± 0.5 |
| NC[C@H]1N[C@@H](O)[SiH2]1 | 42.1 ± 0.5 |
| NCC(N)/[SiH]=C\O | 56.9 ± 0.5 |

---

| isomer | energy |
|---|---|
| CC(=C=O)SN1CC1N | 0.0 |
| CC#COC/C(N)=N\S | 11.8 ± 2.1 |
| CC#COCC(N)N=S | 36.9 ± 2.1 |

---

| isomer | energy |
|---|---|
| NC12C=CCOCN1CC=N2 | 0.0 |
| C=NC(N)(/C=C\C=O)/N=C/C | 15.1 ± 0.8 |
| NC1=N/CC/C=N/OC/C=C\1 | 30.9 ± 0.8 |
| C=N/C(N)=C/C1CC=NOC1 | 34.1 ± 0.8 |
| C=NC(=N)/C=C\CO/N=C/C | 46.3 ± 0.8 |
| C=CN1OCC=CC1(N)N=C | 48.3 ± 0.8 |
| C=CN1OCC[C@H]2N[C@]21N=C | 58.4 ± 0.8 |
| C=CC(C=C)C(N)(N=C)N=O | 67.1 ± 0.8 |

---

| isomer | energy |
|---|---|
| Cc1ncoc1CN | 0.0 |
| CC1=NCO/C1=C\N | 7.6 ± 0.6 |
| CC1=NCOC1C=N | 15.2 ± 0.6 |
| CC1=C(C=N)OCN1 | 20.9 ± 0.6 |
| C=N/C(C)=C(\O)C=N | 21.8 ± 0.6 |